Loss of chloromethane, calculated (electronic energies, gas phase; products apart; closed-shell steps only; machine-learned potential, ±0.6 kcal/mol)

(barrier, reaction energy; kcal/mol)
CC(C)=NC(C)(N)CCl | C=C(C)/N=C(/C)N.CCl | 66.7 | 12.2
CCC1(CCl)C=C(C)NC1 | CCC1=CC(C)=NC1.CCl | 70.5 | 12.0
CCC(Cl)(OC)C(=O)F | CCC(=O)C(=O)F.CCl | 71.8 | 6.6
CC(C)=NC(C)(N)CCl | CC(=N)N=C(C)C.CCl | 77.9 | 12.2
CNC/C(C)=C/C(=O)CCl | C=C(C=C=O)CNC.CCl | 78.0 | 24.1
C[C@H](Cl)N(C)[C@@H](C)SN | C/C=N/C(C)SN.CCl | 79.1 | 15.3
SCCCC(S)CCl | CCl.S=CCCCS | 85.8 | 24.6